Calculated barriers (gas phase, electronic energies; closed-shell steps only)

Start: Cc1ncn[nH]1
* Cc1nc[nH]n1, Ea = 52.0 ± 0.4 kcal/mol
* CC1N=CN=N1, Ea = 56.5 ± 0.4 kcal/mol
* C=C1NC=NN1, Ea = 79.9 ± 0.4 kcal/mol
* CC(=N)N=C=N, Ea = 84.5 ± 0.4 kcal/mol


Start: N#CC1C/C1=C\F
* F/C=C1\CC12C=N2, Ea = 89.3 ± 0.5 kcal/mol


Start: OCC(F)OC=S
* F[C@H]1CO[C@H](S)O1, Ea = 37.2 ± 0.5 kcal/mol
* F[C@H]1CO[C@@H](S)O1, Ea = 40.6 ± 0.5 kcal/mol
* O=CSC(F)CO, Ea = 50.7 ± 0.5 kcal/mol
* O/C=C/F.O=CS, Ea = 53.5 ± 0.5 kcal/mol
* OC(F)COC=S, Ea = 62.2 ± 0.5 kcal/mol
* FC=S.O=CCO, Ea = 65.1 ± 0.5 kcal/mol
* C=S.O=C(F)CO, Ea = 66.5 ± 0.5 kcal/mol
* C=C(F)OC=S.O, Ea = 82.3 ± 0.5 kcal/mol


Start: CP1C(=O)C[C@H]2C[C@H]21
* CP1CC=CCC1=O, Ea = 68.8 ± 2.1 kcal/mol
* CP1C(O)=C[C@H]2C[C@H]21, Ea = 72.6 ± 0.6 kcal/mol
* CC1C=CC(=O)P1C, Ea = 77.7 ± 0.6 kcal/mol
* C=P[C@@H]1C[C@@H]1CC=O, Ea = 78.6 ± 0.7 kcal/mol
* C/P=C(/O)CC1C=C1, Ea = 80.8 ± 0.6 kcal/mol
* C/P=C/CCC=C=O, Ea = 81.7 ± 0.6 kcal/mol
* C=C(O)P(C)C1C=C1, Ea = 83.6 ± 0.6 kcal/mol


Start: BC1/C(=C/C)CN1[SiH3]
* C/C=C1\C[N+]2([SiH3])[BH2-]C12, Ea = 5.2 ± 0.6 kcal/mol
* C/C=C1/[BH2-]C=[N+]([SiH3])C1, Ea = 11.5 ± 0.6 kcal/mol


Start: C=C=COC=C=O
* C#CCC(=O)C=O, Ea = 28.5 ± 0.3 kcal/mol
* O=C1CC2=COC12, Ea = 39.7 ± 0.3 kcal/mol
* C#COC(=C)C=O, Ea = 48.1 ± 0.3 kcal/mol